Reactions found by calculation (gas phase, no zero-point energy; products apart)

F[C@]12C[C@H](OO1)[C@@]([NH2:1])([SH:2])CO2 → F[C@]12C[C@H](OO1)[C@@]([NH3+:1])([S-:2])CO2 ([1,3] hydrogen shift): broken S2-H3; formed N1-H3; reaction energy 16.2 ± 0.8 kcal/mol, Ea = 30.3 ± 0.8 kcal/mol

N[C@]1(S)CO[C@@:1]2(F)[CH2:2][C@@H:3]1[O:4][O:5]2 → NC(S)(CO[C:1](F)=[O:5])[C:3]([CH3:2])=[O:4] (rearrangement): broken C1-C2, C3-H6, O4-O5; formed C2-H6; reaction energy -70.5 ± 0.8 kcal/mol, Ea = 32.3 ± 2.1 kcal/mol

F[C@]12C[C@H](OO1)[C@@:2]([NH2:1])([SH:3])CO2 → F[C@]12C[C@H](OO1)[C:2](=[NH:1])CO2.[SH2:3] (loss of hydrogen sulfide): broken N1-H4, C2-S3; formed S3-H4; reaction energy 19.5 ± 0.8 kcal/mol, Ea = 50.3 ± 0.8 kcal/mol

N[C@@:1]1([SH:2])[C@@H]2C[C@@](F)(OO2)O[CH2:3]1 → N[C:1]([C@@H]1C[C@](F)(O[CH3:3])OO1)=[S:2] (rearrangement): broken C1-C3, S2-H4; formed C3-H4; reaction energy -5.9 ± 0.8 kcal/mol, Ea = 72.0 ± 0.8 kcal/mol

N[C@]1(S)C[O:1][C@:2]2(F)OO[C@H]1[CH2:3]2 → N[C@](S)(C[OH:1])[C@H]1OO[C:2](F)=[CH:3]1 (rearrangement): broken O1-C2, C3-H4; formed O1-H4; reaction energy 23.3 ± 0.8 kcal/mol, Ea = 77.5 ± 0.8 kcal/mol

N[C@]1(S)CO[C@@:1]2(F)[CH2:2][C@@H]1O[O:3]2 → N[C@]1(S)CO[C:1](F)=[CH:2][C@@H]1O[OH:3] (rearrangement): broken C1-O3, C2-H4; formed O3-H4; reaction energy 15.2 ± 0.8 kcal/mol, Ea = 79.1 ± 0.8 kcal/mol